Computed reactions and their energies (gas phase, electronic energies; reactants and products apart; closed-shell steps only; ±0.7 kcal/mol)

**C[C@@]1(Br)OCN[C@@H](N)[C@@]1(F)Br**
* Br.C=C1OCN[C@@H](N)[C@@]1(F)Br, ΔE = 23.8 kcal/mol  (loss of hydrogen bromide)
* C[C@@](Br)(OCN)[C@](F)(Br)C=N, ΔE = 19.4 kcal/mol
* C=C(Br)[C@](F)(Br)[C@H](N)NCO, ΔE = 21.5 kcal/mol
* C[C@@](F)(Br)[C@]1(Br)OCN[C@H]1N, ΔE = 3.5 kcal/mol

---

**CC(=N)C1=NC1.O=C(F)OCS**
* CC(=N)/C=N/CSCOC(=O)F, ΔE = -38.4 kcal/mol
* CC(=N)C1=CN1C(O)(F)OCS, ΔE = 25.8 kcal/mol  (addition)
* CC(=N)[C@@]1([C@@](O)(F)OCS)C=N1, ΔE = -1.7 kcal/mol  (addition)

---

**C#C/C(CC)=C1/CS1**
* C#C/C(=C\C)C(C)=S, ΔE = -11.7 kcal/mol
* C=C.C=C=C=C1CS1, ΔE = 36.9 kcal/mol  (loss of ethylene)
* C#CC(=C)C(=S)CC, ΔE = -7.3 kcal/mol
* C=C=C(CC)C1=CS1, ΔE = 21.1 kcal/mol  ([1,5] hydrogen shift)

---

**O=C=C=N[C@@H]1S[C@@H]2NN12**
* O=C=C/N=C\SC1N=N1, ΔE = -35.6 kcal/mol
* O=C=C=N/C=N\NC=S, ΔE = -36.9 kcal/mol
* O=C=C=NC(S)N1C=N1, ΔE = 12.2 kcal/mol

---

**CCCC(C)/C(CO)=N/C**
* C=NC(=C)C(C)CCC.O, ΔE = 8.9 kcal/mol  (loss of water)
* CCCC(C)/C(=C\O)NC, ΔE = 0.9 kcal/mol  ([1,3] hydrogen shift)
* [CH2-][OH+]/C(=N\C)C(C)CCC, ΔE = 84.9 kcal/mol  ([1,2] shift of a group)

---

**C[C@@H](F)C[C@]1(Cl)O[SiH2]1**
* CC(F)CC(=O)[SiH2]Cl, ΔE = -30.6 kcal/mol
* C[C@@H]1C[C@]1(Cl)O[SiH2]F, ΔE = -55.8 kcal/mol
* CC(F)/C=C(/Cl)[SiH2]O, ΔE = -27.7 kcal/mol
* CC(F)CC1=[SiH]O1.Cl, ΔE = 37.7 kcal/mol  (loss of hydrogen chloride)
* C/C=C/C1(Cl)O[SiH2]1.F, ΔE = 15.2 kcal/mol  (loss of hydrogen fluoride)
* C=CCC1(Cl)O[SiH2]1.F, ΔE = 17.4 kcal/mol  (loss of hydrogen fluoride)

---

**C=C1CC[C@@H](C)[C@](Br)(CC)C1**
* Br.C=C1C=C(CC)C(C)CC1, ΔE = 17.4 kcal/mol  (loss of hydrogen bromide)
* Br.C=C1CCC(C)/C(=C/C)C1, ΔE = 22.2 kcal/mol  (loss of hydrogen bromide)
* C=CCCC(=C)CC(Br)CC, ΔE = 25.1 kcal/mol

---

**C=CN1[C@@H](S)OB(C)[C@@H]1C**
* C/C=[N+]1\[C@@H]([S-])OB(C)[C@@H]1C, ΔE = 12.2 kcal/mol  ([1,5] hydrogen shift)
* C=C[NH+]1C([S-])OB(C)C1C, ΔE = 21.7 kcal/mol  ([1,3] hydrogen shift)
* C=C[N+]1=CS[B-](C)(O)C1C, ΔE = -11.8 kcal/mol
* C=CN(C=C)C(S)OBC, ΔE = 27.6 kcal/mol
* CB1O[C@@H]2SCCN2[C@H]1C, ΔE = -15.6 kcal/mol
* [CH-]=C[NH+]1C(S)OB(C)C1C, ΔE = 67.9 kcal/mol  ([1,3] hydrogen shift)
* C=CNC(S)OB(C)C=C, ΔE = 16.1 kcal/mol